Calculated relative energies of isomers, kcal/mol (electronic energies, gas phase; best shapes found)

NC1(N)CCSC1=C=O  0.0
N=C(N)CCSC=C=O  1.2 ± 0.6
N[C@@]12CCS[C@H]1C(=O)N2  9.6 ± 0.6
C=CC(N)(N)C(=S)C=O  16.0 ± 0.6
N=C(N)CCSC#CO  30.9 ± 0.6

CCCSC1(F)NCCN1  0.0
CCCS/C(F)=N/CCN  8.0 ± 0.7
CCC[NH+]1CCNC1(F)[S-]  17.5 ± 0.7

CC[C@@H]1NCS[C@@H]1CC  0.0
C=CCC(CC)SCN  14.9 ± 0.6
CCC(SCN)C1CC1  20.0 ± 0.6

CC1=CC2CNCN=C(C1)O2  0.0
C=NC/N=C1/CC(C)C=CO1  7.1 ± 0.8
C=NCN=C=CC(C)CC=O  30.4 ± 0.8

C=CC#CCC(N)=S  0.0
C=CC#C/C=C(/N)S  11.3 ± 0.6
C=CC#CCC(=N)S  11.7 ± 0.6

O=C1OC[C@@H](C2CC2)[C@@H]1O  0.0
O=CC(=O)OCCC1CC1  13.7 ± 0.4
O=C[C@@H](O)[C@@H](C=O)C1CC1  21.6 ± 0.4
O[C@@]12OC[C@@H](C3CC3)[C@@H]1O2  31.5 ± 0.4
O=C=C(O)C(CO)C1CC1  40.7 ± 0.4
O=CC(CO[C]O)C1CC1  54.0 ± 0.4

C=CC(C)OC(=O)F  0.0
C=C1O[C@@H](F)O[C@H]1C  9.1 ± 0.6
C=C(F)C(C)OC=O  9.7 ± 0.6
C=CC(=C)OC(O)F  19.8 ± 0.6
C=C(OCF)C(C)=O  20.2 ± 0.6
C[C@]12C[C@H]1O[C@@H](F)O2  23.4 ± 0.6
C#C[C@H](C)O[C@@H](O)F  39.2 ± 0.6

CCC(O)(CC=N)N=O  0.0
C[C@@H]1N2O[C@@H](N)C[C@@]12O  1.3 ± 0.6
C=CNO/N=C(\O)CC  23.1 ± 0.6
CCC(O)(/C=C/[NH-])[NH+]=O  29.6 ± 2.1

COC1=CC(=O)N(N)C(=S)C1  0.0
CC1C(=O)CC(=S)N=C1ON  23.2 ± 0.8
COC1=CC(ON)=NC(=S)C1  35.9 ± 0.8
C=C(/C=C(\N=C=S)ON)OC  57.8 ± 0.8

C/C=C(\C=S)COC  0.0
C/C=C(/C=S)COC  0.3 ± 0.6
COCC1=CSC1C  3.6 ± 0.6
C=CC(C=S)COC  7.8 ± 0.6